Computed reactant, transition state and product (gas phase, no zero-point energy; machine-learned potential, ±3 kJ/mol)

C#CCC(=O)O/N=C/CCO → C#CCC(=O)O.N#CCCO

Reactant (Å):
C -0.51 -2.76 0.81
C -0.25 -1.40 0.22
O 0.73 -0.72 0.38
O -1.32 -1.05 -0.53
N -1.08 0.13 -1.33
C -1.16 1.17 -0.61
C 0.54 -3.20 1.72
C 1.40 -3.58 2.46
C -0.76 2.48 -1.21
C 0.76 2.60 -1.11
O 1.23 2.33 0.20
H -0.63 -3.47 -0.01
H -1.47 -2.73 1.32
H -1.39 1.10 0.45
H 2.17 -3.90 3.12
H -1.24 3.29 -0.65
H -1.07 2.53 -2.25
H 1.07 3.62 -1.35
H 1.22 1.92 -1.83
H 1.27 1.38 0.31

Transition state (Å), 145 kJ/mol above it:
C -0.95 -2.72 1.11
C -0.46 -1.59 0.22
O 0.21 -0.64 0.73
O -0.80 -1.64 -1.00
N -1.06 0.09 -1.84
C -0.60 0.93 -1.09
C 0.13 -3.29 1.92
C 1.02 -3.78 2.56
C -0.55 2.41 -1.32
C 0.86 2.94 -1.09
O 1.28 2.78 0.25
H -1.40 -3.48 0.48
H -1.72 -2.31 1.76
H -0.11 0.38 -0.10
H 1.80 -4.21 3.13
H -1.22 2.87 -0.59
H -0.90 2.65 -2.32
H 0.87 4.01 -1.30
H 1.56 2.46 -1.79
H 1.55 1.87 0.40

Product (Å), at -177 kJ/mol:
C -0.88 -3.86 0.95
C -0.87 -2.50 0.27
O -0.81 -1.52 1.17
O -0.91 -2.35 -0.92
N -0.73 1.09 -0.01
C -0.68 2.05 -0.66
C 0.35 -4.12 1.68
C 1.39 -4.33 2.26
C -0.52 3.28 -1.43
C 0.95 3.71 -1.43
O 1.40 4.01 -0.12
H -1.04 -4.62 0.19
H -1.72 -3.87 1.65
H -0.80 -0.66 0.70
H 2.30 -4.51 2.77
H -1.13 4.05 -0.98
H -0.86 3.10 -2.45
H 1.04 4.63 -2.00
H 1.57 2.95 -1.90
H 1.47 3.19 0.37

Bond lengths, start to saddle to product (Å; atoms in order): O4-N5 1.44, 1.94, 3.56; C6-H14 1.09, 1.23, 3.03; O3-H14 2.80, 1.35, 0.98


C=C[C@H](C)C[C@H](C)Br → C/C=C/C.C=C(C)Br

Reactant (Å):
C 2.11 1.15 -0.59
C 1.22 0.26 -1.00
C 0.50 -0.71 -0.11
C 0.87 -2.15 -0.49
C -1.02 -0.54 -0.21
C -1.50 0.86 0.13
C -1.21 1.28 1.56
Br -3.43 0.94 -0.18
H 2.38 1.24 0.46
H 2.60 1.82 -1.28
H 0.97 0.20 -2.06
H 0.82 -0.53 0.92
H 0.58 -2.36 -1.52
H 0.36 -2.86 0.16
H 1.94 -2.31 -0.40
H -1.34 -0.79 -1.23
H -1.51 -1.25 0.46
H -1.09 1.59 -0.57
H -0.14 1.34 1.72
H -1.63 0.56 2.26
H -1.64 2.26 1.77

Transition state (Å), 249 kJ/mol above it:
C 0.95 1.58 -0.62
C 1.09 0.31 -1.24
C 1.06 -0.81 -0.42
C 1.14 -2.20 -0.99
C -0.82 -0.73 0.32
C -1.29 0.58 0.50
C -1.46 1.21 1.86
Br -2.59 1.17 -0.80
H 1.54 1.75 0.28
H 0.87 2.46 -1.26
H 0.80 0.20 -2.28
H 1.53 -0.68 0.55
H 0.63 -2.26 -1.95
H 0.69 -2.93 -0.31
H 2.18 -2.50 -1.14
H -1.27 -1.33 -0.46
H -0.56 -1.27 1.22
H -0.18 1.37 -0.08
H -0.64 0.89 2.50
H -2.40 0.90 2.32
H -1.45 2.29 1.80

Product (Å), at +88 kJ/mol:
C 1.01 1.64 -0.68
C 1.12 0.28 -1.29
C 1.77 -0.75 -0.75
C 1.85 -2.11 -1.36
C -1.46 -0.85 0.69
C -2.10 0.29 0.92
C -2.07 1.10 2.17
Br -3.16 1.05 -0.47
H 1.52 1.67 0.28
H 1.44 2.40 -1.32
H 0.61 0.13 -2.24
H 2.27 -0.60 0.20
H 1.35 -2.14 -2.32
H 1.38 -2.86 -0.71
H 2.89 -2.42 -1.50
H -1.51 -1.36 -0.25
H -0.84 -1.27 1.48
H -0.04 1.91 -0.52
H -1.46 0.60 2.92
H -3.08 1.23 2.56
H -1.66 2.09 1.98

Changing bonds at start, saddle and product (Å; atoms numbered as listed): C3-C5 1.53, 2.03, 3.54; C6-H18 1.09, 1.48, 2.98; C1-H18 3.23, 1.27, 1.09


NSCC1=C=CC=CC1 → C=C/C=C\C#CCSN (ring opening)

Reactant (Å):
N 3.74 -0.83 -1.12
S 2.48 -0.98 -0.01
C 1.27 0.29 -0.51
C 0.06 0.14 0.36
C -0.37 1.05 1.23
C -1.61 1.37 1.59
C -2.64 0.85 0.66
C -2.34 -0.30 0.03
C -0.96 -0.94 0.09
H 3.47 -1.04 -2.07
H 4.21 0.06 -1.07
H 1.71 1.28 -0.39
H 1.01 0.12 -1.55
H -1.90 1.76 2.55
H -3.63 1.27 0.62
H -3.11 -0.84 -0.51
H -0.72 -1.40 -0.87
H -0.98 -1.75 0.82

Transition state (Å), 109 kJ/mol above it:
N 3.68 -1.31 -0.65
S 2.27 -1.18 0.26
C 1.47 0.33 -0.38
C 0.19 0.53 0.32
C -0.49 1.43 0.90
C -1.84 1.64 1.17
C -2.77 0.74 0.66
C -2.37 -0.51 0.16
C -1.12 -0.77 -0.40
H 3.52 -1.46 -1.63
H 4.34 -0.56 -0.49
H 2.13 1.18 -0.22
H 1.31 0.20 -1.46
H -2.16 2.33 1.94
H -3.80 0.86 0.98
H -3.01 -1.34 0.42
H -0.84 -0.21 -1.29
H -0.81 -1.81 -0.46

Product (Å), at -36 kJ/mol:
N 4.12 -0.75 -0.36
S 2.55 -0.65 0.23
C 1.90 0.89 -0.50
C 0.55 1.07 0.01
C -0.57 1.11 0.47
C -1.87 1.22 1.03
C -2.85 0.29 0.94
C -2.84 -1.00 0.26
C -1.95 -1.45 -0.63
H 4.19 -0.87 -1.36
H 4.74 -0.02 -0.03
H 2.54 1.73 -0.20
H 1.90 0.81 -1.59
H -2.08 2.12 1.60
H -3.77 0.53 1.46
H -3.68 -1.65 0.51
H -1.11 -0.85 -0.94
H -2.07 -2.43 -1.07

Changing bonds at start, saddle and product (Å; atoms numbered as listed): C4-C9 1.51, 1.99, 3.60